Isomers, calculated energies in kJ/mol (electronic energies, gas phase; best shapes found; from a machine-learned potential)

C=CC1=CCOC1C < C/C=C1\CCC1C=O < C=CC1=CCC1CO < C[C@H]1OC[C@H]2CC=C21 < CC1[OH+]CC2=C1[CH-]C2
0, 28 ± 1, 73 ± 1, 97 ± 1, 460 ± 2

C=CC(C)C(Br)=C=CCl < C=C[C@H](C)[C@H](Br)C#CCl < C[C@H]1[C@H](C)C1(Br)C#CCl
0, 24 ± 3, 42 ± 3

COC(=C=C=O)C(C)=O < COC1=COCC1=C=O < COC#CC(=O)CC=O < COC(=C=C=O)C1CO1 < COC1=C2C(=O)OCC12
0, 42 ± 2, 98 ± 2, 111 ± 2, 125 ± 2

CC(C)N1C=CNC=C1 < CC(C)[N+]1=CCN=C[CH-]1 < CC(C)N1[C]CNC=C1 < CC(C)N1C=CN[C]C1
0, 47 ± 3, 119 ± 3, 128 ± 3

CSOC1C=NC=CN1 < CS(=O)N1C=CNC=C1 < CS(=O)N1C2C=NCC21 < [CH2-][S+](O)N1C=CNC=C1
0, 33 ± 3, 61 ± 3, 176 ± 3

C/C=C/CCC(=O)C(C)F ≈ CCC1CC/C(=C(/C)F)O1 < CC/C=C/CC(=O)C(C)F
0, 0, 5 ± 3